Computed reactions, easiest found (gas phase, no zero-point energy; reactants and products apart; closed-shell steps only; from a machine-learned potential)

{"reactant": "C/N=C(/N)CC(C)N(C)N", "reactions_kcal_mol": [{"product": "CNC(=N)CC(C)N(C)N", "barrier": 48.3, "reaction_energy": -0.8, "error": 0.7, "type": "[1,3] hydrogen shift"}]}

{"reactant": "C[C@@H]1C(=N)[C@H]1C(C)(C)N", "reactions_kcal_mol": [{"product": "C=CC(=N)CC(C)(C)N", "barrier": 57.3, "reaction_energy": -21.0, "error": 2.1}, {"product": "CCC(C#N)C(C)(C)N", "barrier": 76.1, "reaction_energy": -38.5, "error": 0.7}, {"product": "C.CC(=N)[C@@H]1C(=N)[C@H]1C", "barrier": 85.1, "reaction_energy": 12.8, "error": 2.1, "type": "loss of methane"}, {"product": "CC(C)=N.CC1CC1=N", "barrier": 92.7, "reaction_energy": 17.6, "error": 0.7}]}

{"reactant": "CNC(O)[SiH3].NC1=N[C]CC1", "reactions_kcal_mol": [{"product": "CN[C@@H]([SiH3])O[C@H]1CCC(N)=N1", "barrier": 1.2, "reaction_energy": -73.3, "error": 0.8, "type": "addition"}, {"product": "CNC(O)[SiH3].N=C1CC[C]N1", "barrier": 16.9, "reaction_energy": -18.8, "error": 0.8}]}

{"reactant": "C=CC#C[C@@H](C(=C)Cl)[C@@H](O)Cl", "reactions_kcal_mol": [{"product": "C=CC#CC(C=O)C(=C)Cl.Cl", "barrier": 40.4, "reaction_energy": 14.3, "error": 0.8, "type": "loss of hydrogen chloride"}, {"product": "C=CC=C=CC(=C)Cl.O=CCl", "barrier": 41.8, "reaction_energy": 9.0, "error": 0.8}, {"product": "C=C=C=C1[C@H]([C@@H](O)Cl)[C@@]1(C)Cl", "barrier": 62.7, "reaction_energy": 25.0, "error": 0.8}, {"product": "C=CC#C/C(=C/Cl)C(=C)Cl.O", "barrier": 68.2, "reaction_energy": 15.3, "error": 0.8, "type": "loss of water"}, {"product": "C=C=C(C#CC=C)C(O)Cl.Cl", "barrier": 77.6, "reaction_energy": 28.4, "error": 0.8, "type": "loss of hydrogen chloride"}, {"product": "C=CC#C[C@H]1[C@H](Cl)CO[C@H]1Cl", "barrier": 86.7, "reaction_energy": -7.2, "error": 0.8}]}